Lowest calculated barriers found (gas phase, electronic energies; relative to separate molecules; ±4 kJ/mol)

{"reactant": "CB1C(F)=C1F.S=C1CP2OC12", "reactions_kj_mol": [{"product": "CB(SC1=CP2OC12)/C(F)=C/F", "barrier": 164, "reaction_energy": -161}]}